Easiest reactions found, calculated (electronic energies, gas phase; reactants and products apart; ±0.7 kcal/mol)

product, reaction energy, barrier (kcal/mol)

Reactions of CBC.COC[Si](C)(C)Cl
COC[Si](C)(Cl)CB(C)C.[H][H]	-1	29
C.CBC(OC)[Si](C)(C)Cl	-6	35
C.CBCOC[Si](C)(C)Cl	0	38
Reactions of C#[N+][O-].CCC[Si](C)(C)Cl
CCC(/C=N\O)[Si](C)(C)Cl	-34	46
C/C=N\O[Si](C)(Cl)CCC	-55	50
[CH]N(O)C(C)C[Si](C)(C)Cl	7	86
Reactions of NC(F)OC#CF
N=CF.O=C=CF	-19	23
F.N=COC#CF	13	45
Reactions of CC#C/C=C/N.ClN1CC1Br
CC=C=C[C@H](N)[C@]1(Br)CN1Cl	-20	50
CC(=C=CCN)C1(Br)CN1Cl	-20	63
CC(=C=CCN)[C@H]1[C@H](Br)N1Cl	-20	67